Lowest calculated barriers found (electronic energies, gas phase; relative to separate molecules; machine-learned potential, ±0.6 kcal/mol)

CC(=O)O.CC(=O)OC(=O)CC(=O)O
  CC(=O)OC(=O)CC(O)(O)OC(C)=O   reaction energy 2.6 kcal/mol   Ea = 14.7 kcal/mol  (addition)


CC(=O)O.CC(=O)OC(=O)CC=O
  CC(=O)OC(=O)CC(O)OC(C)=O   reaction energy -14.0 kcal/mol   Ea = 9.7 kcal/mol  (addition)